Substituent effects on [R]CC=O with hydrogen fluoride, calculated (gas phase, no zero-point energy; reactants and products apart; closed-shell steps only; lowest routes found; from a machine-learned potential, ±0.02 eV)

R = 4-pyridyl: F.O=CCc1ccncc1 → Cc1ccncc1.O=CF

barrier relative to R = H, reaction energy (eV)
4-pyridyl: -0.11, -0.19
oxiranyl: -0.07, -0.18
chloro: -0.04, -0.20
H: 0.00, -0.20
cyclobutyl: 0.00, -0.10
tert-butyl: 0.03, -0.17
fluoromethyl: 0.06, -0.18
(R = H: 2.84 eV)